Isomers by computed energy, kcal/mol (gas phase, no zero-point energy; best shapes found)

Cc1cc(O)c(C#N)[nH]1  0.0
CC1=NC(C#N)C(O)=C1  15.4 ± 0.6
CC1C=C(O)C(C#N)=N1  17.7 ± 0.6
CC1=[NH+]C(C#N)=C([O-])C1  23.1 ± 0.6
CC1=CC(=O)C(=C=N)N1  26.7 ± 0.6
CC1=NC(=C=N)C(O)=C1  31.4 ± 0.6
C=C1C=C(O)[C-](C#N)[NH2+]1  56.6 ± 0.6

CC1(C)CCSC1O  0.0
CC1(C)COC(S)C1  10.2 ± 0.6
CC(C)(C)COC=S  13.2 ± 0.6
CC(C)(CO)CC=S  20.9 ± 0.6
CC(C)(/C=C/S)CO  22.4 ± 0.6

CC1=CSC(=S)CN1  0.0
S=C=C1CSCCN1  19.6 ± 0.6
C1=C2CC(CN2)SS1  22.0 ± 0.6
C=C(C=S)NCC=S  25.4 ± 0.6
[S-]/C=C1\C[S+]=CCN1  40.5 ± 2.1

CCC1CCN([SiH2]C)CC1=O  0.0
CCC1CCN([SiH2]C)C=C1O  7.7 ± 0.8
C=CC(CC)C(=O)CN[SiH2]C  12.5 ± 0.8
CCC(=C=O)CCN(C)[SiH2]C  26.5 ± 0.8